Lowest calculated barriers found (gas phase, electronic energies; reactants and products apart; closed-shell steps only; machine-learned potential, ±0.6 kcal/mol)

C#CC(O)[SiH3].C=C(N)BOC

| product | barrier (kcal/mol) | reaction energy (kcal/mol) |
|---|---|---|
| C=C(CC(=N)BOC)C(O)[SiH3] | 25.6 | -38.2 |

* * *

OC[C@H]1[C@H](O)[C@H](O)[C@@H]1F

| product | barrier (kcal/mol) | reaction energy (kcal/mol) |
|---|---|---|
| C=C1[C@H](O)[C@H](O)[C@@H]1F.O | 70.0 | 15.6 |
| O=C[C@H](F)[C@H]([CH-][OH2+])CO | 77.5 | 69.1 |
| O=CC(F)C(CO)CO | 79.9 | -3.9 |
| O=C[C@H](O)[C@H](F)CCO | 80.8 | -10.2 |
| O[C@@H]1[C@H](F)[C@@H](O)C[C@@H]1O | 95.7 | -16.1 |

* * *

C#C/C(O)=C/C(C)ON

| product | barrier (kcal/mol) | reaction energy (kcal/mol) |
|---|---|---|
| C#CC(O)/C=C/C.N=O | 55.9 | 36.6 |
| C.C#CC(=O)/C=C/ON | 63.9 | 12.9 |
| C=C1O/C1=C\C(C)ON | 77.6 | 20.0 |
| C=C=C(O)[C@H]1C[C@@H]1ON | 83.5 | 15.1 |
| C/C=C\C(O)=C=CON | 88.8 | 5.1 |
| C#C[C@]1(O)C[C@H](C)ON1 | 95.8 | -8.9 |